Reactions found by calculation (gas phase, no zero-point energy; products in contact; closed-shell steps only; machine-learned potential, ±0.9 kcal/mol)

C[N+:1](C)(Cc1ccc(F)cc1)[CH2:2][CH3:3] → C[NH+:1](C)Cc1ccc(F)cc1.[CH2:2]=[CH2:3] (loss of ethylene): broken N1–C2, C3–H4; formed N1–H4; barrier 75.4 kcal/mol, ΔE 18.2 kcal/mol